Easiest reactions found, calculated (gas phase, no zero-point energy; reactants and products apart; closed-shell steps only)

# CO[C@](C)(F)[C@H](CN)NO
  CO/C(C)=C(\CN)NO.F   ΔE 22.7 ± 0.7 kcal/mol, barrier 56.2 ± 0.7 kcal/mol
  COC(C)(F)C(=N)CN.O   ΔE -26.0 ± 0.7 kcal/mol, barrier 59.9 ± 0.7 kcal/mol
  C=C(NO)C(C)(F)OC.N   ΔE 12.2 ± 0.7 kcal/mol, barrier 69.4 ± 0.7 kcal/mol
  C=C(F)C(CN)NO.CO   ΔE 27.6 ± 0.7 kcal/mol, barrier 79.0 ± 0.7 kcal/mol
  CO[C@](C)(F)[C@@H](O)NCN   ΔE -35.4 ± 0.7 kcal/mol, barrier 79.7 ± 0.7 kcal/mol


# C=C([SiH3])OCC(C)C
  C=C(C)C.CC(=O)[SiH3]   ΔE 9.3 ± 0.6 kcal/mol, barrier 51.7 ± 0.6 kcal/mol
  C=C[SiH2]OCC(C)C   ΔE -34.4 ± 0.6 kcal/mol, barrier 64.5 ± 0.6 kcal/mol
  C#C[SiH3].CC(C)CO   ΔE 25.4 ± 0.6 kcal/mol, barrier 78.0 ± 0.6 kcal/mol


# B/C=N/N(C=O)CN(C)C
  BC#N.CN(C)C/N=C/O   ΔE -5.1 ± 0.7 kcal/mol, barrier 35.3 ± 0.7 kcal/mol
  BO/C=N/CN(C)C.C#N   ΔE -21.7 ± 0.7 kcal/mol, barrier 49.8 ± 0.7 kcal/mol
  B=CNN(C=O)CN(C)C   ΔE 38.6 ± 0.7 kcal/mol, barrier 68.2 ± 0.7 kcal/mol


# C[C@H](C=N)[C@]1(C)[C@H](F)[C@H]1CN
  C/C(=C(/F)CCN)C(C)C=N   ΔE -10.0 ± 0.8 kcal/mol, barrier 72.0 ± 0.8 kcal/mol
  C[C@@H](/C(F)=C/CN)[C@H](C)C=N   ΔE -8.7 ± 0.8 kcal/mol, barrier 75.0 ± 0.8 kcal/mol
  C[C@H](C=N)[C@H](C)/C(=C/F)CN   ΔE -4.5 ± 0.8 kcal/mol, barrier 80.5 ± 0.8 kcal/mol
  C[C@H](C=N)[C@]1(C)C=C1CN.F   ΔE 33.8 ± 0.8 kcal/mol, barrier 82.4 ± 0.8 kcal/mol
  C.C[C@@]1(C=C=N)[C@H](F)[C@H]1CN   ΔE 28.0 ± 0.8 kcal/mol, barrier 93.6 ± 2.2 kcal/mol
  C#N.CC[C@]1(C)[C@H](F)[C@H]1CN   ΔE 10.9 ± 0.8 kcal/mol, barrier 109.9 ± 2.1 kcal/mol


# CCC#CP.SCN1CCO1
  CCC(C#[PH2])SCN1CCO1   ΔE 28.2 ± 0.8 kcal/mol, barrier 49.6 ± 2.1 kcal/mol
  CC/C(P)=C\SCN1CCO1   ΔE -30.5 ± 0.8 kcal/mol, barrier 58.6 ± 2.1 kcal/mol


# S=CC1=NOCO1
  C1=C2OCON2S1   ΔE 45.9 ± 0.5 kcal/mol, barrier 49.0 ± 0.5 kcal/mol
  C=O.O=C=NC=S   ΔE -23.4 ± 0.5 kcal/mol, barrier 52.7 ± 0.5 kcal/mol
  O=NC1=CSCO1   ΔE 14.9 ± 0.5 kcal/mol, barrier 62.3 ± 0.5 kcal/mol
  O=NC1(C=S)CO1   ΔE 40.2 ± 0.5 kcal/mol, barrier 70.8 ± 0.5 kcal/mol
  O=CO/N=C/C=S   ΔE -5.6 ± 0.5 kcal/mol, barrier 73.8 ± 0.5 kcal/mol
  [S-]/C=C1/NOC=[O+]1   ΔE 50.8 ± 2.1 kcal/mol, barrier 77.0 ± 0.5 kcal/mol
  N=C(C#[S+])OC[O-]   ΔE 44.9 ± 2.1 kcal/mol, barrier 77.3 ± 0.6 kcal/mol


# C=C(P)C=O.CC1(O)[BH2-][SH+]N1
  C/C(P)=C\OBC(C)(O)NS   ΔE -49.8 ± 0.8 kcal/mol, barrier 36.6 ± 0.8 kcal/mol


# C=C=C(N)C(=C)C(F)=C=O
  C=C=C(N)C1=C(F)C(=O)C1   ΔE -13.0 ± 0.7 kcal/mol, barrier 20.1 ± 0.7 kcal/mol
  C=C1CC(C(F)=C=O)=C1N   ΔE -10.0 ± 0.7 kcal/mol, barrier 31.0 ± 0.7 kcal/mol